Calculated start, saddle point and product (electronic energies, gas phase; ±0.5 kcal/mol)

NC1(Cl)NCNO1 → [Cl-].[NH2+]=C1NCNO1 (dissociation)

Reactant (Å):
N -0.024 0.343 1.970
C 0.218 0.216 0.606
Cl 2.131 0.001 0.293
N -0.429 -0.879 -0.037
C -0.944 -0.305 -1.291
N -0.278 0.982 -1.442
O -0.144 1.364 -0.067
H -0.027 -0.556 2.422
H 0.626 0.970 2.418
H 0.227 -1.626 -0.202
H -2.013 -0.132 -1.200
H -0.739 -0.943 -2.148
H 0.686 0.819 -1.738

Transition state (Å), 1 kcal/mol above it:
N 0.059 0.316 1.994
C 0.002 0.235 0.649
Cl 2.191 -0.087 0.033
N -0.578 -0.829 0.001
C -0.918 -0.303 -1.335
N -0.298 1.019 -1.396
O -0.256 1.375 0.006
H 0.176 -0.575 2.447
H 0.718 1.006 2.317
H 0.015 -1.644 0.000
H -1.996 -0.208 -1.420
H -0.524 -0.930 -2.132
H 0.700 0.879 -1.582

Product (Å), at -1 kcal/mol:
N 0.076 0.308 1.998
C -0.228 0.274 0.717
Cl 2.279 -0.375 -0.352
N -0.626 -0.800 0.026
C -0.890 -0.286 -1.333
N -0.284 1.041 -1.359
O -0.340 1.403 0.066
H 0.224 -0.574 2.456
H 0.662 1.071 2.289
H 0.059 -1.549 0.078
H -1.963 -0.221 -1.490
H -0.413 -0.912 -2.080
H 0.734 0.871 -1.434

Bond lengths, start to saddle to product (Å; atoms in order): C2–Cl3 1.95, 2.30, 2.80